Calculated relative energies of isomers, eV (gas phase, no zero-point energy; best shapes found)

N#C/C=C/C=C/Br  0.00
N#CCC=C=CBr  0.81 ± 0.02
N#CCC1C=C1Br  1.58 ± 0.02
C#CC(Br)N=C=C  2.27 ± 0.02
BrC=C=CC1C=N1  2.58 ± 0.02
N=C1CC1C#CBr  2.66 ± 0.02

O=C1COC(F)O1  0.00
O=COC(=O)CF  0.42 ± 0.02
O=CO/C(O)=C\F  1.17 ± 0.02

CC(=N)/C(F)=C(/C)C=N  0.00
CC1=NNCC(C)=C1F  0.20 ± 0.03
CC1=C(F)C(C)NN=C1  0.23 ± 0.03
CC1=C[N-][NH+]=C(C)C1F  0.39 ± 0.03
CC1=CNNC(C)=C1F  0.71 ± 0.03
CC1=C(F)C(C)C=[NH+][N-]1  0.91 ± 0.03

CC(=O)/C=C1/C=COC1(C)O  0.00
C=C/C(=C\C(C)=O)OC(C)=O  0.13 ± 0.02
CC(=O)C=C=CCOC(C)=O  0.61 ± 0.02
C=C(O)C=C=CCOC(C)=O  1.10 ± 0.02
CC(=O)OC1C=C1/C=C(/C)O  1.22 ± 0.02

OCC1=CC=NC1  0.00
C=NCC#CCO  1.84 ± 0.02
C1#CCOCNC1  2.30 ± 0.02
CN1CC1=C=CO  2.60 ± 0.02

C/[O+]=C(/C)C1CC1  0.00
C/[O+]=C/CC1CC1  0.81 ± 0.01
COC1C[CH+]CC1  0.99 ± 0.01
COC[CH+]C1CC1  1.29 ± 0.01
C=C([CH2+])CCOC  1.62 ± 0.01

C=C/C(Cl)=C/C  0.00
C/C=C\C=C\Cl  0.09 ± 0.02
C=C/C=C/CCl  0.11 ± 0.02
CC=C=CCCl  0.70 ± 0.02